Ring closure (ring of 5), calculated reaction energy and barrier (gas phase, no zero-point energy; closed-shell steps only)

reaction energy, barrier in kcal/mol
C#CNC#CC(=C)[SiH3] → C=C([SiH3])C1=C=[NH+][C-]=C1: 22.3 ± 2.1, 64.0 ± 2.1
C=C=C[Si@H](Br)[C@H](N)F → C=C1[CH-][Si@H](Br)[C@@H](F)[NH2+]1: 23.5 ± 0.6, 36.4 ± 0.6
C#COC1=C=NC=CC1 → [C-]1=CC2=NC=CCC2=[O+]1: -34.0 ± 2.1, 10.2 ± 0.6
C=C([SiH2]F)N(C)C#CC → CC1=[C-][N+](C)=C([SiH2]F)C1: 10.1 ± 0.6, 39.4 ± 0.6
C=[O+]Cc1cccs1 → C1=CC2COCC2=[S+]1: 0.0 ± 0.6, 15.3 ± 0.6